Isomers by computed energy, kcal/mol (electronic energies, gas phase; best shapes found; ±0.5 kcal/mol)

isomer,energy
C=C/N=N/NC,0
C=C/N=N\NC,0
CNN1CC=N1,23

isomer,energy
C[SiH]1C=C=NC1=C=O,0
C[Si]12C=C1N=C2C=O,5
C[Si@@H]1C2=C([O-])[C@H]1C#[N+]2,44

isomer,energy
CC1=C(F)NCC1,0
CC1(C(=N)F)CC1,4
CCC1(C)N=C1F,30
C[C@@]12C[C@H]1[C@]2(N)F,30

isomer,energy
C=CC(N)(CC)OC=O,0
C=C[C@@]1(N)CC[C@H](O)O1,4
C=CC(N)(O)CCC=O,12
C=CC(=N)CCC(O)O,12